Calculated reactions (gas phase, no zero-point energy; closed-shell steps only)

reactant: COC(N)CSC
product: CO.CSCC=N
barrier: 55.8 ± 0.5 kcal/mol

reactant: COC(N)CSC
product: CO.CS/C=C/N
barrier: 60.0 ± 0.5 kcal/mol

reactant: COC(N)CSC
product: C=CN.COSC
barrier: 88.5 ± 2.1 kcal/mol

* * *

reactant: O=C/C=C1\C[SiH2]C=CO1
product: C=C1/C=C\O[SiH2]/C=C\O1
barrier: 24.4 ± 0.7 kcal/mol

* * *

reactant: CCN1CC=C(F)C1(F)N=S
product: CCN1C=C[C@]2(F)N(S)[C@]12F
barrier: 31.1 ± 2.1 kcal/mol

* * *

reactant: COCOCC(CN)OC
product: C=O.COCC(CN)OC
barrier: 76.5 ± 0.8 kcal/mol

reactant: COCOCC(CN)OC
product: COC.COC(C=O)CN
barrier: 78.8 ± 0.7 kcal/mol

reactant: COCOCC(CN)OC
product: C.COCOCC(=O)CN
barrier: 90.8 ± 2.1 kcal/mol

* * *

reactant: CCC1(O)CCCCC1=O
product: CC[C@]12CCCC[C@@]1(O)O2
barrier: 52.4 ± 0.4 kcal/mol

reactant: CCC1(O)CCCCC1=O
product: C/C=C1\CCCCC1=O.O
barrier: 69.1 ± 0.4 kcal/mol

reactant: CCC1(O)CCCCC1=O
product: C=CCC/C(O)=C(/O)CC
barrier: 72.6 ± 0.4 kcal/mol

reactant: CCC1(O)CCCCC1=O
product: CCCCC(=O)CC.[C-]#[O+]
barrier: 73.8 ± 0.4 kcal/mol

reactant: CCC1(O)CCCCC1=O
product: C=CCCC(O)(C=O)CC
barrier: 80.2 ± 0.4 kcal/mol

* * *

reactant: C=C1OC[C@H](C[C@](F)(Cl)Br)O1
product: CC(=O)OC/C=C/C(F)(Cl)Br
barrier: 50.5 ± 0.8 kcal/mol

reactant: C=C1OC[C@H](C[C@](F)(Cl)Br)O1
product: Br.C=C1OCC(/C=C(\F)Cl)O1
barrier: 54.2 ± 0.8 kcal/mol

reactant: C=C1OC[C@H](C[C@](F)(Cl)Br)O1
product: C=C1OCC(/C=C(\F)Br)O1.Cl
barrier: 64.6 ± 0.8 kcal/mol

reactant: C=C1OC[C@H](C[C@](F)(Cl)Br)O1
product: C=C1OCC(/C=C(\Cl)Br)O1.F
barrier: 71.0 ± 0.8 kcal/mol

reactant: C=C1OC[C@H](C[C@](F)(Cl)Br)O1
product: C=C(O)OC/C=C\C(F)(Cl)Br
barrier: 72.3 ± 0.8 kcal/mol

* * *

reactant: CCSC=C=CO
product: C=C.O/C=C\C=S
barrier: 44.7 ± 0.5 kcal/mol

reactant: CCSC=C=CO
product: C#CC=O.CCS
barrier: 45.0 ± 0.5 kcal/mol

reactant: CCSC=C=CO
product: CCS/C=C/C=O
barrier: 45.5 ± 0.5 kcal/mol

reactant: CCSC=C=CO
product: C=C.O/C=C/C=S
barrier: 46.7 ± 0.5 kcal/mol

reactant: CCSC=C=CO
product: C#CCO.CC=S
barrier: 47.8 ± 0.5 kcal/mol

reactant: CCSC=C=CO
product: CC/C(C=S)=C\O
barrier: 68.5 ± 0.5 kcal/mol

reactant: CCSC=C=CO
product: C#CC(O)SCC
barrier: 78.0 ± 0.5 kcal/mol

* * *

reactant: CC[C@]1(N)CC[C@H](C)CN1
product: CCC(=N)CCC(C)CN
barrier: 57.2 ± 0.7 kcal/mol

reactant: CC[C@]1(N)CC[C@H](C)CN1
product: CCC1=NCC(C)CC1.N
barrier: 61.9 ± 0.7 kcal/mol

reactant: CC[C@]1(N)CC[C@H](C)CN1
product: CC.CC1CCC(=N)NC1
barrier: 90.1 ± 0.7 kcal/mol

reactant: CC[C@]1(N)CC[C@H](C)CN1
product: CCC(=N)NCC(C)CC
barrier: 103.6 ± 0.7 kcal/mol